Calculated barriers (gas phase, no zero-point energy; ±0.018 eV)

F/C(Cl)=N/CBr

| product | barrier (eV) | kind |
|---|---|---|
| C=NC(F)(Cl)Br | 2.13 | [1,3] shift of a group |
| Cl.FC#[N+][CH-]Br | 3.23 | loss of hydrogen chloride |
| F/C(Cl)=[NH+]/[CH-]Br | 3.58 | [1,2] hydrogen shift |
| ClCBr.N#CF | 3.98 |  |